Calculated reactions and barriers (electronic energies, gas phase; relative to separate molecules; machine-learned potential, ±0.03 eV)

C[Si](C)(C)c1cc[cH:2][cH:1]c1.[BH3:3] → C[Si](C)(C)C1=C[CH:1]([BH2:3])[CH2:2]C=C1 (addition): broken B3-H4; formed C1-B3, C2-H4; Ea = 0.47 eV   ΔE -0.04 eV

C[Si](C)(C)[c:2]1cccc[cH:1]1.[BH3:3] → C[Si](C)(C)[C@@H:2]1C=CC=C[C@H:1]1[BH2:3] (addition): broken B3-H4; formed C1-B3, C2-H4; Ea = 0.48 eV   ΔE 0.04 eV

C[Si](C)(C)c1cc[cH:2][cH:1]c1.[BH3:3] → C[Si](C)(C)C1=C[CH2:1][CH:2]([BH2:3])C=C1 (addition): broken B3-H4; formed C1-H4, C2-B3; Ea = 0.53 eV   ΔE 0.10 eV

C[Si](C)(C)c1c[cH:1]cc[cH:2]1.[BH3:3] → C[Si](C)(C)C1=C[CH:1]([BH2:3])C=C[CH2:2]1 (addition): broken B3-H4; formed C1-B3, C2-H4; Ea = 1.53 eV   ΔE -0.03 eV

C[Si](C)(C)c1c[cH:2]cc[cH:1]1.[BH3:3] → C[Si](C)(C)C1=C[CH2:2]C=C[CH:1]1[BH2:3] (addition): broken B3-H4; formed C1-B3, C2-H4; Ea = 1.57 eV   ΔE 0.03 eV

C[Si](C)(C)[c:1]1cc[cH:2]cc1.[BH3:3] → C[Si](C)(C)[C@@H:1]1C=C[C@@H:2]([BH2:3])C=C1 (addition): broken B3-H4; formed C1-H4, C2-B3; Ea = 1.60 eV   ΔE 0.08 eV